Calculated barriers (gas phase, no zero-point energy; ±0.6 kcal/mol)

reaction, barrier (kcal/mol)
N[C@]12C[C@H](C[C@@H]1O)O2>>C=C(N)C(O)CC=O,36
N[C@]12C[C@H](C[C@@H]1O)O2>>C=CCC(O)C(N)=O,46
N[C@]12C[C@H](C[C@@H]1O)O2>>N[C@]1(O)CC=C[C@@H]1O,74
N[C@]12C[C@H](C[C@@H]1O)O2>>C[C@@H]1C[C@H](O)C(=N)O1,82